Loss of hydrogen fluoride, calculated (electronic energies, gas phase; products apart; closed-shell steps only; from a machine-learned potential, ±0.5 kcal/mol)

reaction energy in kcal/mol
C=CC(C)(F)CN | C=C/C(C)=C\N.F | 8.4
CC(F)NC#CCl | C/C=N/C#CCl.F | 12.3
CC(F)NC#CCl | C/C=N\C#CCl.F | 12.6
C[C@@]1(F)NCC[C@H](N)N1 | CC1=NCCC(N)N1.F | 6.1
C=C(C)C(C)(F)SC | C=C(C)C(=C)SC.F | 13.3
NCCOC(=O)/C=C/CF | C=C=CC(=O)OCCN.F | 22.6